Lowest calculated barriers found (electronic energies, gas phase; products apart; closed-shell steps only; from a machine-learned potential)

# CC1=C(N)C(C)CN1
* CC(=N)[C@]1(N)C[C@@H]1C, barrier 259 ± 9 kJ/mol; ΔE 60 ± 2 kJ/mol  ([1,3] shift of a group)
* C=[NH+][C-](C)/C(N)=C/C, barrier 295 ± 9 kJ/mol; ΔE 146 ± 2 kJ/mol  (ring opening)
* C[C@H]1CN[C@@]2(C)N[C@@H]12, barrier 305 ± 2 kJ/mol; ΔE 48 ± 2 kJ/mol
* C.CC1=NCC=C1N, barrier 319 ± 2 kJ/mol; ΔE 22 ± 2 kJ/mol  (loss of methane)
* CCCNC(C)=C=N, barrier 436 ± 2 kJ/mol; ΔE 113 ± 2 kJ/mol
# CCCC(=O)CC(F)CN
* CCCC(=O)/C=C/CN.F, barrier 239 ± 3 kJ/mol; ΔE 57 ± 3 kJ/mol  (loss of hydrogen fluoride)
* CCCC(=O)C/C=C/N.F, barrier 263 ± 3 kJ/mol; ΔE 45 ± 3 kJ/mol  (loss of hydrogen fluoride)
* CCC/C(O)=C/C(F)CN, barrier 282 ± 3 kJ/mol; ΔE 22 ± 3 kJ/mol  ([1,3] hydrogen shift)
* CC(F)CN.CCC=C=O, barrier 362 ± 3 kJ/mol; ΔE 117 ± 3 kJ/mol
* C=CC.NCC(F)C[C]O, barrier 374 ± 3 kJ/mol; ΔE 355 ± 3 kJ/mol  (loss of propene)
* CCC.O=C1CC(F)CN1, barrier 408 ± 3 kJ/mol; ΔE -24 ± 3 kJ/mol
* CCCC(=O)CC(C)(N)F, barrier 506 ± 3 kJ/mol; ΔE -48 ± 3 kJ/mol